Calculated reaction path (gas phase, no zero-point energy; machine-learned potential, ±3 kJ/mol)

C=C[C@]1(C)[C@H](F)C1(C)C → C=C(C)C(F)/C(C)=C\C

Reactant (Å):
C 0.14 -2.69 -0.67
C 0.48 -1.42 -0.86
C 0.54 -0.37 0.19
C 1.96 -0.04 0.59
C -0.52 -0.29 1.25
F -1.53 -1.21 1.29
C -0.53 0.74 0.17
C -0.16 2.16 0.51
C -1.62 0.63 -0.87
H -0.18 -3.05 0.30
H 0.16 -3.40 -1.48
H 0.79 -1.10 -1.85
H 2.50 0.40 -0.25
H 2.00 0.67 1.42
H 2.48 -0.94 0.89
H -0.22 -0.00 2.25
H 0.27 2.67 -0.36
H 0.56 2.22 1.33
H -1.05 2.71 0.81
H -2.50 1.18 -0.54
H -1.29 1.07 -1.81
H -1.91 -0.40 -1.06

Transition state (Å), 142 kJ/mol above it:
C -0.52 -1.91 -1.24
C 0.68 -1.41 -0.72
C 0.83 -0.66 0.43
C 2.20 -0.17 0.82
C -0.29 -0.23 1.31
F -1.22 -1.20 1.62
C -0.79 0.77 0.33
C -0.20 2.15 0.31
C -1.76 0.37 -0.62
H -1.29 -2.27 -0.57
H -0.49 -2.40 -2.20
H 1.56 -1.47 -1.36
H 2.90 -0.26 -0.00
H 2.20 0.87 1.15
H 2.58 -0.77 1.66
H 0.06 0.21 2.24
H -0.07 2.50 -0.71
H 0.76 2.22 0.82
H -0.88 2.85 0.81
H -2.58 -0.23 -0.23
H -2.08 1.15 -1.30
H -1.22 -0.58 -1.30

Product (Å), at -44 kJ/mol:
C -0.51 -1.89 -1.45
C 0.76 -1.43 -0.83
C 0.91 -0.68 0.26
C 2.27 -0.30 0.79
C -0.26 -0.18 1.08
F -1.15 -1.21 1.34
C -0.98 0.99 0.46
C -0.13 2.20 0.20
C -2.28 0.95 0.18
H -0.68 -2.95 -1.23
H -0.46 -1.80 -2.54
H 1.67 -1.76 -1.32
H 3.05 -0.68 0.14
H 2.38 0.79 0.86
H 2.42 -0.70 1.79
H 0.12 0.14 2.06
H 0.65 1.98 -0.53
H 0.37 2.52 1.12
H -0.74 3.02 -0.17
H -2.87 0.07 0.39
H -2.78 1.80 -0.25
H -1.38 -1.33 -1.11

Bond lengths, start to saddle to product (Å; atoms in order): C3–C7 1.54, 2.16, 2.53; C9–H22 1.09, 1.29, 2.77; C1–H22 3.10, 1.50, 1.08